Calculated reactions, lowest barriers found (gas phase, no zero-point energy; products apart; closed-shell steps only)

Reactions of C/N=C(/CC(F)F)C(=O)O
* C=NC(CC(F)F)=C(O)O, barrier 44.3 ± 0.7 kcal/mol   ΔE = 13.4 ± 0.7 kcal/mol
* C=[NH+]/C(CC(F)F)=C(\[O-])O, barrier 62.5 ± 0.7 kcal/mol   ΔE = 10.1 ± 0.7 kcal/mol
* CN/C(=C\C(F)F)C(=O)O, barrier 62.7 ± 0.7 kcal/mol   ΔE = -0.4 ± 0.7 kcal/mol
* C/N=C(/C=C/F)C(=O)O.F, barrier 67.8 ± 0.7 kcal/mol   ΔE = 19.9 ± 0.7 kcal/mol
* C=NC(=C=O)CC(F)F.O, barrier 70.0 ± 0.7 kcal/mol   ΔE = 39.7 ± 0.7 kcal/mol
* C/N=C/CC(F)F.O=C=O, barrier 72.6 ± 0.7 kcal/mol   ΔE = -9.3 ± 0.7 kcal/mol

Reactions of C/N=C\COC(C)=O
* C=C=NC.CC(=O)O, barrier 69.9 ± 0.6 kcal/mol   ΔE = 15.4 ± 0.6 kcal/mol
* C=C(O)OC/C=N\C, barrier 74.8 ± 0.6 kcal/mol   ΔE = 25.9 ± 0.6 kcal/mol
* C/N=C\CO.C=C=O, barrier 77.0 ± 0.6 kcal/mol   ΔE = 40.9 ± 0.6 kcal/mol

Reactions of C/N=C/Cc1ccc(N)cc1
* C/N=C/CC1=CCC(=N)C=C1, barrier 81.9 ± 0.8 kcal/mol   ΔE = 26.6 ± 0.8 kcal/mol

Reactions of C/N=C(/C)CF
* C=C(CF)NC, barrier 66.5 ± 0.4 kcal/mol   ΔE = 0.2 ± 0.4 kcal/mol
* C=NC(=C)C.F, barrier 73.7 ± 0.5 kcal/mol   ΔE = 10.1 ± 0.4 kcal/mol
* CC1=NCC1.F, barrier 89.1 ± 0.4 kcal/mol   ΔE = 11.0 ± 0.4 kcal/mol
* CN=C1CC1.F, barrier 91.9 ± 2.0 kcal/mol   ΔE = 30.5 ± 0.4 kcal/mol
* C.CN=C=CF, barrier 107.8 ± 0.4 kcal/mol   ΔE = 36.6 ± 0.4 kcal/mol

Reactions of C/N=C(/CC#N)CC(F)(F)F
* CN/C(=C\C#N)CC(F)(F)F, barrier 57.1 ± 0.8 kcal/mol   ΔE = -3.5 ± 0.8 kcal/mol
* C/N=C(\C=C(F)F)CC#N.F, barrier 74.2 ± 0.8 kcal/mol   ΔE = 29.3 ± 0.8 kcal/mol
* Cn1nccc1CC(F)(F)F, barrier 79.5 ± 0.8 kcal/mol   ΔE = -7.7 ± 0.8 kcal/mol

Reactions of C/N=C(/C)CO
* C=C(CO)NC, barrier 63.1 ± 0.4 kcal/mol   ΔE = 0.1 ± 0.4 kcal/mol
* CNC1(C)CO1, barrier 68.0 ± 0.5 kcal/mol   ΔE = 9.6 ± 0.4 kcal/mol
* C=NC(=C)C.O, barrier 72.6 ± 0.5 kcal/mol   ΔE = 9.1 ± 0.4 kcal/mol
* CN/C(C)=C/O, barrier 86.0 ± 0.4 kcal/mol   ΔE = 1.1 ± 0.4 kcal/mol
* C/C=N/C.C=O, barrier 91.9 ± 0.4 kcal/mol   ΔE = 17.1 ± 0.4 kcal/mol

Reactions of C/N=C/CCC(C)=O
* C/[NH+]=C/C/C=C(/C)[O-], barrier 37.9 ± 0.6 kcal/mol   ΔE = 36.1 ± 0.6 kcal/mol
* C=C1CCC(NC)O1, barrier 42.5 ± 0.6 kcal/mol   ΔE = 5.9 ± 0.6 kcal/mol
* CN/C=C/CC(C)=O, barrier 71.1 ± 0.6 kcal/mol   ΔE = 5.5 ± 0.6 kcal/mol
* C/N=C/C/C=C(\C)O, barrier 72.0 ± 0.6 kcal/mol   ΔE = 13.5 ± 0.6 kcal/mol
* C/N=C/C/C=C(/C)O, barrier 75.9 ± 0.6 kcal/mol   ΔE = 8.0 ± 0.6 kcal/mol

Reactions of C/N=C\CC(F)F
* C/N=C\C=C\F.F, barrier 65.1 ± 0.5 kcal/mol   ΔE = 17.6 ± 0.5 kcal/mol
* C=N/C=C/C(F)F.[H][H], barrier 66.7 ± 0.5 kcal/mol   ΔE = 34.2 ± 0.5 kcal/mol
* C/N=C\C=C/F.F, barrier 66.9 ± 0.5 kcal/mol   ΔE = 18.0 ± 0.5 kcal/mol
* C/N=C\F.C=CF, barrier 77.2 ± 0.5 kcal/mol   ΔE = 23.6 ± 0.5 kcal/mol
* CN[C]CC(F)F, barrier 81.5 ± 0.5 kcal/mol   ΔE = 28.4 ± 0.5 kcal/mol
* CC(F)F.[C-]#[N+]C, barrier 84.2 ± 0.5 kcal/mol   ΔE = 14.6 ± 0.5 kcal/mol
* F.FC1CC=NC1, barrier 93.1 ± 0.5 kcal/mol   ΔE = -4.4 ± 0.5 kcal/mol

Reactions of CC/C(=N/C)C1CCC1
* C=N/C(=C/CCC)CC, barrier 62.7 ± 0.6 kcal/mol   ΔE = -4.9 ± 0.6 kcal/mol

Reactions of C/N=C/CC=O
* C=CN(C)C=O, barrier 42.3 ± 0.4 kcal/mol   ΔE = -13.4 ± 0.4 kcal/mol
* CN/C=C\C=O, barrier 53.2 ± 0.4 kcal/mol   ΔE = -9.6 ± 0.4 kcal/mol
* C=N[C@@H]1C[C@@H]1O, barrier 61.7 ± 0.4 kcal/mol   ΔE = 19.1 ± 0.4 kcal/mol
* C/N=C/C=C/O, barrier 63.5 ± 0.4 kcal/mol   ΔE = 2.6 ± 0.4 kcal/mol
* C=N[C@@H]1C[C@H]1O, barrier 72.1 ± 0.5 kcal/mol   ΔE = 19.6 ± 0.4 kcal/mol
* C=C=NC.C=O, barrier 78.1 ± 0.4 kcal/mol   ΔE = 36.1 ± 0.4 kcal/mol

Reactions of C=CC/C(=N\C)C(=C)C
* C=N[C@@]1(C(=C)C)C[C@H]1C, barrier 43.8 ± 0.6 kcal/mol   ΔE = 8.2 ± 0.6 kcal/mol
* C=C1CCCC/C1=N\C, barrier 52.5 ± 0.7 kcal/mol   ΔE = -17.9 ± 0.6 kcal/mol

Reactions of C/N=C(\CN)CNC(C)=O
* CNC1(CN)CN=C(C)O1, barrier 30.1 ± 0.7 kcal/mol   ΔE = -2.0 ± 0.7 kcal/mol
* C=C([O-])[NH2+]C/C(CN)=N/C, barrier 75.4 ± 0.7 kcal/mol   ΔE = 42.4 ± 0.7 kcal/mol